Calculated barriers (gas phase, electronic energies)

N#[C:2]CC=[N+]=[N-:1] → [N-]=[C:2]1CC=[N+]=[N:1]1 (ring closure (ring of 5)): formed N1–C2; barrier 53.7 ± 2.0 kcal/mol

N#C[CH2:2]C=[N+]=[N-:1] → N#C/[CH:2]=C/N=[NH:1] ([1,4] hydrogen shift): broken C2–H3; formed N1–H3; barrier 53.8 ± 0.4 kcal/mol

N#C[CH2:2]C=[N+]=[N-:1] → N#C/[CH:2]=C\N=[NH:1] ([1,4] hydrogen shift): broken C2–H3; formed N1–H3; barrier 58.0 ± 0.4 kcal/mol

[N-]=[N+:2]=[CH:1]C[C:3]#[N:4] → C1[CH:1]2[C:3]1=[N:4]2.N#[N:2] (loss of nitrogen): broken C1–N2; formed C1–C3, C1–N4; barrier 73.4 ± 2.0 kcal/mol

C([CH2:3][CH:1]=[N+]=[N-:2])#[N:4] → C(=[CH2:3])=[N:4][N-:2][N+]#[CH:1] ([3,3] sigmatropic shift): broken C1–C3; formed N2–N4; barrier 75.9 ± 0.4 kcal/mol